Computed reactions, easiest found (gas phase, electronic energies; reactants and products apart; closed-shell steps only; machine-learned potential)

C=C(O)CC(=C)O
  C=C(C)O.C=C=O   activation energy 36.2 ± 0.3 kcal/mol, reaction energy 15.7 ± 0.3 kcal/mol
  C=C(O)CC(C)=O   activation energy 57.1 ± 0.3 kcal/mol, reaction energy -12.3 ± 0.3 kcal/mol
  OC1=CC(O)CC1   activation energy 77.2 ± 0.3 kcal/mol, reaction energy -12.1 ± 0.3 kcal/mol
  C=C=CC(=C)O.O   activation energy 81.7 ± 0.3 kcal/mol, reaction energy 27.0 ± 0.3 kcal/mol
  C#CO.C=C(C)O   activation energy 82.2 ± 0.3 kcal/mol, reaction energy 49.3 ± 0.3 kcal/mol
  CC1(O)C=C(O)C1   activation energy 90.8 ± 0.3 kcal/mol, reaction energy 7.6 ± 0.3 kcal/mol

C=C[C@@](C)(C=O)[C@@H](C)O
  C=C/C(C)=C/O.CC=O   activation energy 35.7 ± 0.4 kcal/mol, reaction energy 18.3 ± 0.4 kcal/mol
  C/C=C(\C)C=O.CC=O   activation energy 40.1 ± 0.4 kcal/mol, reaction energy 8.1 ± 0.4 kcal/mol
  C=C/C(C)=C/O.C=CO   activation energy 51.2 ± 0.4 kcal/mol, reaction energy 27.6 ± 0.4 kcal/mol
  C=C[C@]1(C)[C@@H](C)O[C@@H]1O   activation energy 51.4 ± 0.4 kcal/mol, reaction energy 10.8 ± 0.4 kcal/mol
  C/C=C(\C)C=O.C=CO   activation energy 58.4 ± 0.4 kcal/mol, reaction energy 17.3 ± 0.4 kcal/mol
  C=CC(C)(C=C)C=O.O   activation energy 73.9 ± 0.4 kcal/mol, reaction energy 18.0 ± 0.4 kcal/mol
  C[C@H]1OCC[C@@]1(C)C=O   activation energy 77.0 ± 0.4 kcal/mol, reaction energy -8.8 ± 0.4 kcal/mol
  C=CC(C)C=O.CC=O   activation energy 88.7 ± 0.4 kcal/mol, reaction energy 16.1 ± 0.4 kcal/mol
  C.C=CC(C)(C=O)C=O   activation energy 92.5 ± 0.4 kcal/mol, reaction energy 15.1 ± 0.4 kcal/mol

CC[C@@]1(C)NON(C)[C@H](C)N1
  CCC1(C)NC(C)[N+](C)([O-])N1   activation energy 29.1 ± 2.1 kcal/mol, reaction energy -3.8 ± 0.8 kcal/mol
  CCC1(C)NC(C)N(C)[NH+]1[O-]   activation energy 35.1 ± 2.1 kcal/mol, reaction energy -1.9 ± 0.8 kcal/mol
  CC.CC1=NON(C)C(C)N1   activation energy 100.7 ± 0.8 kcal/mol, reaction energy 4.2 ± 0.8 kcal/mol

C/C=C1/CN1S.CN1C(=O)C1=S
  C/C=C1/CN1SC1(S)C(=O)N1C   activation energy 25.2 ± 0.8 kcal/mol, reaction energy -17.6 ± 0.8 kcal/mol
  C=C[C@@]1(S[C@@H]2C(=O)N2C)CN1S   activation energy 32.3 ± 0.8 kcal/mol, reaction energy -21.8 ± 0.8 kcal/mol
  C/C=C1/CN1SC1(O)C(=S)N1C   activation energy 36.1 ± 0.9 kcal/mol, reaction energy -14.6 ± 0.8 kcal/mol

NC(Cl)/C(=C/C=O)CO
  Cl.N=C/C(=C/C=O)CO   activation energy 31.0 ± 0.7 kcal/mol, reaction energy 14.9 ± 0.6 kcal/mol
  NC(Cl)C(/C=C\O)=C/O   activation energy 36.1 ± 0.6 kcal/mol, reaction energy -2.1 ± 0.6 kcal/mol
  N[C@@H](Cl)C1=C[C@@H](O)OC1   activation energy 38.0 ± 0.7 kcal/mol, reaction energy -6.4 ± 0.6 kcal/mol
  N[C@@H](Cl)[C@]1(CO)C=CO1   activation energy 50.0 ± 0.6 kcal/mol, reaction energy 21.9 ± 0.6 kcal/mol
  N[C@@H](Cl)[C@@]1(CC=O)CO1   activation energy 65.5 ± 0.6 kcal/mol, reaction energy 9.6 ± 0.6 kcal/mol

O=C(Cl)C1=CSC1
  C=C(C=S)C(=O)Cl   activation energy 29.0 ± 0.5 kcal/mol, reaction energy 2.9 ± 0.5 kcal/mol
  O=C=C(C=S)CCl   activation energy 35.5 ± 0.5 kcal/mol, reaction energy 6.9 ± 0.5 kcal/mol
  O=C=C1CSC1Cl   activation energy 43.1 ± 0.5 kcal/mol, reaction energy 18.2 ± 0.5 kcal/mol
  S=CC1=C(Cl)OC1   activation energy 47.0 ± 0.5 kcal/mol, reaction energy 29.6 ± 0.5 kcal/mol

C=NC(=S)C=N.NC1(S)C=CC1
  C=NC1=CN[C@@H]2[C@@H](C[C@@]2(N)S)S1   activation energy 15.3 ± 0.8 kcal/mol, reaction energy -43.5 ± 0.9 kcal/mol
  C=N[C@@H](C=N)S[C@@H]1C=C[C@@]1(N)S   activation energy 26.5 ± 0.9 kcal/mol, reaction energy -15.8 ± 0.8 kcal/mol

CCOC(C)ONC(=O)CC
  CCOC(C)O/N=C(/O)CC   activation energy 44.4 ± 0.8 kcal/mol, reaction energy 2.5 ± 0.8 kcal/mol
  CCC(=N)O.CCOC(C)=O   activation energy 48.6 ± 0.8 kcal/mol, reaction energy -40.7 ± 0.8 kcal/mol
  C/C=C(\O)NOC(C)OCC   activation energy 71.3 ± 0.8 kcal/mol, reaction energy 20.3 ± 0.8 kcal/mol
  CC.CCOC(C)ON=C=O   activation energy 83.3 ± 0.8 kcal/mol, reaction energy 26.5 ± 0.8 kcal/mol